[1,5] hydrogen shift: 5 computed examples (gas phase, electronic energies; closed-shell steps only; from a machine-learned potential)

(barrier, reaction energy; kcal/mol)
C=C/C(C)=C(\O)C(=O)CC>>C/C=C(/C)C(=O)C(=O)CC  30.3 ± 0.4  -6.0 ± 0.4
N[C@@H]1N/C(=C\S)[C@@]1(O)NO>>N[C@@H]1[NH+]=C(CS)[C@@]1(O)N[O-]  41.7 ± 0.7  35.2 ± 0.7
C/N=C(C)\N=N/[C@@H](Cl)[C@@H](C)S>>C=N/C(C)=N\N[C@@H](Cl)[C@@H](C)S  34.8 ± 0.8  -11.2 ± 0.8
C/N=N\C=C(\C)Br>>C=N/N=C\C(C)Br  40.4 ± 0.5  -13.9 ± 0.5
CC/C(S)=C(/N)CC#CO>>CC/C([S-])=C(/N)CC=C=[OH+]  66.0 ± 0.7  24.0 ± 2.1